Loss of ammonia, calculated (gas phase, no zero-point energy; products apart, ions in contact; closed-shell steps only; ±2 kJ/mol)

(barrier, reaction energy; kJ/mol)
- C[C@@H]1S[C@@]1(C#N)[C@H](N)O → C[C@@H]1S[C@@]1(C#N)C=O.N: 170, 57
- CC([NH3+])S(C)=O → CC1O[S+]1C.N: 196, 94
- CCC1=C(SN)CCC1 → C/C=C1\CCCC1=S.N: 228, 17
- NC1C=C(S)COC1 → N.S=C1C=CCOC1: 230, 40
- C[C@@H]([NH3+])[C@@H]1CO1 → C[C@@H]1[C@H]2C[O+]12.N: 235, 199
- NC1C=C(S)COC1 → N.SC1=COCC=C1: 238, 51
- CC([NH3+])C(N)=O → CC1OC1=[NH2+].N: 256, 206
- C[C@@H](CCO)[C@@](C)(N)S → C=C(S)C(C)CCO.N: 298, 65
- CC(=S)CCC(C)N → C=CCCC(C)=S.N: 306, 78
- CN(N)CCC(C)(C)S → C=NCCC(C)(C)S.N: 315, -37